Lowest calculated barriers found (electronic energies, gas phase; reactants and products apart)

reaction, reaction energy, barrier (kcal/mol)
CSCON=S.C[C@]1(F)N[C@H]1Br -> CSCONSN1[C@@H](Br)[C@@]1(C)F | -12.4 ± 0.8 | 38.2 ± 0.8
C=C=C(N)N=C.COC(O)N=S -> C=N/C(N)=C1\C[S+]1/N=C\[O-].CO | -26.3 ± 2.2 | 42.7 ± 2.2
COC(O)(C#N)Cc1ccc(C(F)(F)F)cc1 -> CO.N#CC(=O)Cc1ccc(C(F)(F)F)cc1 | +15.8 ± 1.2 | 46.3 ± 1.2
COC(O)(C#N)Cc1ccc(C(F)(F)F)cc1 -> C=C1C=CC(C(F)(F)F)=CC1.COC(=O)C#N | +35.5 ± 1.2 | 59.0 ± 1.2